Substitution at silicon, calculated (gas phase, no zero-point energy; relative to separate molecules; products in contact; closed-shell steps only)

barrier, reaction energy in eV
NC(=O)[SiH2]Cl.NO | NC(=O)[SiH2][NH2+]O.[Cl-] | 0.46 ± 0.02 | 0.15 ± 0.02
N.NC(=O)[SiH2]Cl | NC(=O)[SiH2][NH3+].[Cl-] | 0.40 ± 0.02 | 0.28 ± 0.02
Cl[SiH2]Br.O=[N+]([O-])O | O=[N+](O)O[SiH2]Cl.[Br-] | 2.08 ± 0.02 | 2.03 ± 0.09
NO.OCC[SiH2]Cl | OCC[SiH2][NH2+]O.[Cl-] | 0.79 ± 0.02 | 0.36 ± 0.02
CN(C)C.CN(C)[SiH2]Cl | CN(C)[SiH2][N+](C)(C)C.[Cl-] | 0.81 ± 0.03 | 0.67 ± 0.03
C=CN(C)C.C[SiH2]Cl | C[SiH2]CC=[N+](C)C.[Cl-] | 3.41 ± 0.02 | 0.93 ± 0.02
O=P(O)(O)O.[SiH3]Cl | O[P+](O)(O)O[SiH3].[Cl-] | 0.27 ± 0.02 | -0.34 ± 0.02
CN.Cl[SiH2]C1CC1 | C[NH2+][SiH2]C1CC1.[Cl-] | 0.44 ± 0.02 | 0.20 ± 0.02